Calculated reactions and barriers (gas phase, no zero-point energy; products apart; closed-shell steps only; ±3 kJ/mol)

reactant: C[SiH2][C:4](C)=C=[CH:3][CH2:2][CH2:1]C
product: C[CH:1]=[CH2:2].C[SiH2][CH:4](C)C#[CH:3]
bonds: broken C1–H5, C2–C3; formed C4–H5
barrier: 255 kJ/mol
reaction energy: +123 kJ/mol

reactant: CC[CH2:1]C=C=[C:2](C)[SiH2:3]C
product: CC/[CH:1]=C\C#[C:2]C.C[SiH3:3]
bonds: broken C1–H4, C2–Si3; formed Si3–H4
barrier: 302 kJ/mol
reaction energy: +124 kJ/mol

reactant: CCC[CH:1]=[C:2]=C(C)[SiH2][CH3:3]
product: CCC[CH:1]1[CH:2]=C(C)[SiH2][CH2:3]1
bonds: broken C3–H4; formed C1–C3, C2–H4
barrier: 440 kJ/mol
reaction energy: -92 kJ/mol